Computed reactions, easiest found (gas phase, electronic energies; relative to separate molecules; machine-learned potential, ±0.8 kcal/mol)

reaction, barrier, reaction energy (kcal/mol)
C/C=N/CC#N.C=C(NC)NN >> C/C=N/CC(=N)C/C(=N/N)NC  17.6  -20.5
C/C=N/CC#N.C=C(NC)NN >> C=CN(CC#N)CC(NC)NN  57.1  -3.7